Computed barriers and reaction energies (gas phase, electronic energies; reactants and products apart; ±0.6 kcal/mol)

reactant: CN(C)CO[C:1](C)=[O:2].[SH2:3]
product: CN(C)CO[C:1](C)([OH:2])[SH:3]
bonds: broken S3–H4; formed C1–S3, O2–H4
barrier: 40.8 kcal/mol
reaction energy: +10.3 kcal/mol

reactant: CN(C)CO[C:2](=O)[CH3:1].[SH2:3]
product: CN(C)CO[C:2](=O)[SH:3].[CH4:1]
bonds: broken C1–C2, S3–H4; formed C1–H4, C2–S3
barrier: 86.3 kcal/mol
reaction energy: +3.7 kcal/mol